C1O[C@H]1[C@@H]1CS1 with 5 partners: lowest calculated barriers found (gas phase, electronic energies; reactants and products apart; closed-shell steps only; machine-learned potential)

| partner | products | barrier (kcal/mol) | reaction energy (kcal/mol) |
|---|---|---|---|
| hydroxylamine | O/C=C/C1CS1.[NH3+][O-] | 47 ± 2 | 11 ± 1 |
| hydroxyborane | OBOCCC1CS1 | 29 ± 1 | -77 ± 1 |
| water | OC[C@@H](O)[C@@H]1CS1 | 49 ± 1 | -27 ± 1 |
| hydrogen bromide | S[C@@H](CBr)[C@H]1CO1 | 38 ± 1 | -17 ± 1 |
| cyclopentadiene | C1=C[C@@H]([C@@]2([C@H]3CO3)CS2)CC1 | 51 ± 1 | -21 ± 1 |